Isomers, calculated energies in kcal/mol (electronic energies, gas phase; best shapes found; ±0.5 kcal/mol)

| isomer | energy |
|---|---|
| CP(C)COC(=O)O | 0.0 |
| CP1COC(O)(O)C1 | 9.6 |
| CP(C)C1OC1(O)O | 33.0 |

| isomer | energy |
|---|---|
| CC(=S)C(O)Br | 0.0 |
| O/C=C(\S)CBr | 1.5 |
| C=C(S)C(O)Br | 5.4 |